[1,4] hydrogen shift, calculated barrier and reaction energy (gas phase, no zero-point energy; closed-shell steps only; ±3 kJ/mol)

(barrier, reaction energy; kJ/mol)
C=NC(C)C(=O)CO → C=[NH+]C(C)/C([O-])=C\O: 247, 206
C[C@@]1(F)C[C@]1(O)C#N → C[C@@]1(F)C[C@]1([O-])C#[NH+]: 357, 238
N=C([O-])CCCl → NC(=O)C[CH-]Cl: 127, 114
CC(C)CC(=N)OCC(N)=O → CC(C)CC(=[NH2+])O/C=C(/N)[O-]: 168, 158
CS(=O)(=O)COC(=N)CCN → CS(=O)([O-])=COC(=[NH2+])CCN: 159, 153
CS(=O)(=O)COC(=N)CC(=O)O → CS(=O)([O-])=COC(=[NH2+])CC(=O)O: 150, 147
CC(=N)OCC(=O)O → CC(=[NH2+])O/C=C(\[O-])O: 157, 148
COC(=O)COC(C)=N → CO/C([O-])=C/OC(C)=[NH2+]: 164, 157
CC(=N)OCC(N)=O → CC(=[NH2+])O/C=C(/N)[O-]: 172, 165
CC1=N/C(=C\O)C1Br → CC1=[NH+]/C(=C\[O-])C1Br: 159, 102
C/C=C(O)/C(=C/C)SC → C/C=C([O-])/C(CC)=[S+]\C: 201, 132
CC1=C(F)N(N)CSC1 → CC1CSC[N+]([NH-])=C1F: 311, 63